Calculated reaction energies (gas phase, no zero-point energy; relative to separate molecules; products apart, ions in contact; closed-shell steps only; machine-learned potential, ±3 kJ/mol)

# CSC[C@@H](S)[C@@H](Br)SC

| product | reaction energy (kJ/mol) |
|---|---|
| CSC[C@H](SC)[C@@H](S)Br | 4 |
| C=C(S)C(Br)SC.CS | 95 |
| CSC/C(S)=C\[SH+]C.[Br-] | 158 |
| CS/C=C/C(Br)SC.S | 84 |
| CSC.CSC(Br)C=S | 102 |
| CSCBr.CSCC=S | 95 |
| CBr.CSCC(S)C=S | 98 |

* * *

# N#CC/N=C/C(=O)O

| product | reaction energy (kJ/mol) |
|---|---|
| C=C=N.N#CC(=O)O | 120 |
| N#CCN=C=C(O)O | 175 |
| O=C(O)C1N=CC=N1 | -30 |
| O=C(O)/C=N/C1C=N1 | 150 |
| C=NCC#N.O=C=O | -38 |
| N#C/C=N/C=C(O)O | 49 |

* * *

# CC[C@@H](Cl)O[C@H](C)NN

| product | reaction energy (kJ/mol) |
|---|---|
| C/C=[NH+]\N.CCC=O.[Cl-] | 77 |
| C/C=C/OC(C)NN.Cl | 90 |

* * *

# C=N/C(C)=C(/CC)C(=C)OC

| product | reaction energy (kJ/mol) |
|---|---|
| CCC1=C(OC)CCN=C1C | -105 |

* * *

# C(=N/CC1CC1)/c1cccs1

| product | reaction energy (kJ/mol) |
|---|---|
| C1=CS/C(=C/N=C/C2CC2)C1 | 49 |
| C=N/C=C1/SC=CC1C1CC1 | 73 |

* * *

# NC(=O)C/N=C/Cc1ccccc1

| product | reaction energy (kJ/mol) |
|---|---|
| C=NCCc1ccccc1.N=C=O | 89 |

* * *

# COOCCCCN

| product | reaction energy (kJ/mol) |
|---|---|
| CO.NCCCC=O | -209 |
| C=N.CCCOOC | 88 |

* * *

# FC1CC(Cl)=N1.S=CO/C=N/Br

| product | reaction energy (kJ/mol) |
|---|---|
| FC1=NC(Cl)(SCO/C=N/Br)C1 | -81 |
| F[C@@H]1C=C(Cl)N1[C@@H](NBr)OC=S | -13 |